Isomers by computed energy, kcal/mol (electronic energies, gas phase; best shapes found; ±0.8 kcal/mol)

| isomer | energy |
|---|---|
| FC(F)c1c[nH]c2ccccc12 | 0.0 |
| FC(F)C1=c2ccccc2=NC1 | 29.1 |
| FC(F)C1=C2C=CC=CC2N=C1 | 41.8 |